Calculated reactions, lowest barriers found (gas phase, electronic energies; products apart; closed-shell steps only; from a machine-learned potential)

CNC(C)(CCO)N=N
1. CNC(C)(CC[O-])[NH+]=N; Ea = 44 ± 1 kcal/mol, ΔE 42 ± 1 kcal/mol
2. C=CC(C)(N=N)NC.O; Ea = 72 ± 1 kcal/mol, ΔE 13 ± 1 kcal/mol
3. C/N=C(\C)N=N.CCO; Ea = 104 ± 1 kcal/mol, ΔE 18 ± 1 kcal/mol


C#CCC1(O)CCCN1
1. C#CCC(=O)CCCN; Ea = 38 ± 1 kcal/mol, ΔE 7 ± 1 kcal/mol
2. C=C=C.OC1=NCCC1; Ea = 48 ± 1 kcal/mol, ΔE 9 ± 1 kcal/mol
3. C#CCC1=NCCC1.O; Ea = 50 ± 1 kcal/mol, ΔE 9 ± 1 kcal/mol
4. C=C=C.O=C1CCCN1; Ea = 54 ± 1 kcal/mol, ΔE -2 ± 1 kcal/mol
5. C#CCC1=CCCN1.O; Ea = 54 ± 1 kcal/mol, ΔE 16 ± 1 kcal/mol
6. C#CCC(O)(CC)N=C; Ea = 110 ± 1 kcal/mol, ΔE 13 ± 1 kcal/mol


C[C@@H]1[C@H](C)[C@@]1(O)CO
1. CCC(C)C(=O)CO; Ea = 66 ± 1 kcal/mol, ΔE -22 ± 1 kcal/mol


C=C=C(C#CC)C(C)(C)O
1. C=C=C=C=CC.CC(C)=O; Ea = 49 ± 1 kcal/mol, ΔE 18 ± 1 kcal/mol
2. C=C(C)O.CC#CC#CC; Ea = 56 ± 1 kcal/mol, ΔE 17 ± 1 kcal/mol
3. C=C=C1C(C)=C1C(C)(C)O; Ea = 57 ± 1 kcal/mol, ΔE 22 ± 1 kcal/mol
4. CC#CC1=C(C)OC1(C)C; Ea = 74 ± 1 kcal/mol, ΔE -10 ± 1 kcal/mol
5. C=C=CC#CC.CC(C)=O; Ea = 79 ± 1 kcal/mol, ΔE 13 ± 1 kcal/mol


C=C1CCNC(S)C1
1. C=C1CC[NH2+]C([S-])C1; Ea = 34 ± 1 kcal/mol, ΔE 20 ± 1 kcal/mol
2. C=C(C)CCNC=S; Ea = 39 ± 1 kcal/mol, ΔE 2 ± 1 kcal/mol
3. C=C1C=CNCC1.S; Ea = 46 ± 1 kcal/mol, ΔE 14 ± 1 kcal/mol
4. C[C@@]12CCN[C@@H](C1)S2; Ea = 50 ± 2 kcal/mol, ΔE 2 ± 1 kcal/mol
5. C=C(C)CC/N=C/S; Ea = 60 ± 1 kcal/mol, ΔE 14 ± 1 kcal/mol
6. CC1CCNC(=S)C1; Ea = 84 ± 1 kcal/mol, ΔE -20 ± 1 kcal/mol


N=C(F)C(S)=C=CP
1. [NH2+]=C(F)C([S-])=C=CP; Ea = 18 ± 1 kcal/mol, ΔE 16 ± 1 kcal/mol
2. N=C(F)/C(S)=C/C=P; Ea = 46 ± 1 kcal/mol, ΔE -16 ± 1 kcal/mol
3. N=C(F)C#CC=P.S; Ea = 56 ± 1 kcal/mol, ΔE 23 ± 1 kcal/mol
4. N=C(F)C1=C(CP)S1; Ea = 60 ± 1 kcal/mol, ΔE 14 ± 1 kcal/mol
5. N#CF.PCC#CS; Ea = 67 ± 1 kcal/mol, ΔE 39 ± 1 kcal/mol


C=C/N=C1/COC1(N)C=C
1. C=C/N=C(\CO)C(=N)C=C; Ea = 44 ± 1 kcal/mol, ΔE -10 ± 1 kcal/mol
2. C=C/N=C(/CO)C(=N)C=C; Ea = 44 ± 1 kcal/mol, ΔE -11 ± 1 kcal/mol
3. C=C/N=C(C=O)\C(N)=C/C; Ea = 47 ± 1 kcal/mol, ΔE -19 ± 1 kcal/mol
4. C=CNC(C=O)C(=N)C=C; Ea = 59 ± 1 kcal/mol, ΔE -17 ± 1 kcal/mol
5. C=C=C(N)OC/C=N/C=C; Ea = 64 ± 1 kcal/mol, ΔE 17 ± 1 kcal/mol
6. C=C[C@@]12N[C@]1(/N=C\C)CO2; Ea = 73 ± 1 kcal/mol, ΔE 20 ± 1 kcal/mol


C=C1C(O)CC1(O)O
1. C=C1C(=O)CC1O.O; Ea = 47 ± 1 kcal/mol, ΔE 6 ± 1 kcal/mol
2. C=C(C(=O)O)C(C)O; Ea = 64 ± 1 kcal/mol, ΔE -34 ± 1 kcal/mol
3. C=C1C(O)=CC1O.O; Ea = 64 ± 1 kcal/mol, ΔE 17 ± 1 kcal/mol
4. C=C(C=O)C(C)(O)O; Ea = 78 ± 1 kcal/mol, ΔE -20 ± 1 kcal/mol